Computed reactant, transition state and product (electronic energies, gas phase; from a machine-learned potential, ±3 kJ/mol)

C=CC1C=C(C)OC(=N)O1 → C=C/C=C/C(C)=O.N=C=O (retro-[4+2] cycloaddition)

19
reactant, positions in Å
C 0.34 -0.86 -3.27
C 0.35 -0.02 -2.24
C -0.26 -0.35 -0.92
C 0.74 -0.41 0.19
C 0.38 0.01 1.40
C 1.20 0.04 2.63
O -0.90 0.46 1.64
C -1.73 0.77 0.59
N -2.91 1.17 0.76
O -1.22 0.69 -0.65
H -0.15 -1.82 -3.21
H 0.83 -0.60 -4.21
H 0.84 0.94 -2.30
H -0.82 -1.29 -1.01
H 1.73 -0.78 0.00
H 2.20 -0.33 2.42
H 0.74 -0.57 3.40
H 1.28 1.06 3.01
H -3.09 1.26 1.76

19
transition state, 111 kJ/mol above the reactant
C -0.07 -0.95 -3.27
C 0.62 -0.42 -2.26
C 0.15 -0.50 -0.89
C 0.98 -0.25 0.20
C 0.38 -0.03 1.42
C 1.13 0.20 2.69
O -0.92 0.05 1.50
C -1.76 0.87 0.32
N -2.91 1.14 0.73
O -1.09 1.05 -0.71
H -1.01 -1.45 -3.10
H 0.29 -0.89 -4.29
H 1.56 0.09 -2.43
H -0.73 -1.11 -0.72
H 2.04 -0.05 0.07
H 2.20 0.07 2.54
H 0.78 -0.50 3.45
H 0.93 1.21 3.05
H -3.02 0.86 1.70

19
product, -68 kJ/mol relative to the reactant
C 0.15 -0.80 -3.08
C 0.86 -0.49 -1.99
C 0.28 -0.50 -0.67
C 0.94 -0.15 0.45
C 0.28 -0.17 1.77
C 1.18 -0.05 2.97
O -0.93 -0.28 1.90
C -2.62 1.43 -0.84
N -2.92 0.71 0.08
O -2.46 2.12 -1.77
H -0.89 -1.08 -3.01
H 0.59 -0.78 -4.07
H 1.90 -0.20 -2.08
H -0.76 -0.80 -0.59
H 1.98 0.13 0.41
H 1.97 -0.80 2.92
H 0.61 -0.17 3.88
H 1.67 0.92 2.96
H -2.28 0.33 0.77

Changing bonds at start, saddle and product (Å; atoms numbered as listed): C3–O10 1.44, 1.99, 3.94; O7–C8 1.37, 1.67, 3.65